Calculated reaction energies (gas phase, no zero-point energy; relative to the pair in contact; products in contact; closed-shell steps only; machine-learned potential)

{"reactant": "C#CCC(=O)Cl.[Br-]", "reactions_kj_mol": [{"product": "C#CCC(=O)Br.[Cl-]", "reaction_energy": 26, "error": 3, "type": "substitution at carbon"}, {"product": "Br.C#C/C=C(/[O-])Cl", "reaction_energy": 84, "error": 2, "type": "hydrogen transfer between molecules"}, {"product": "O=C(Cl)C/[C-]=C/Br", "reaction_energy": 147, "error": 2, "type": "addition"}, {"product": "C#CCBr.[C-]#[O+].[Cl-]", "reaction_energy": 71, "error": 2, "type": "loss of chloride"}]}
{"reactant": "O=C(Cl)CS.[Br-]", "reactions_kj_mol": [{"product": "O=C(Br)CS.[Cl-]", "reaction_energy": 50, "error": 2, "type": "substitution at carbon"}, {"product": "O=C(S)CBr.[Cl-]", "reaction_energy": 6, "error": 2}, {"product": "Br.C=S.[C-]#[O+].[Cl-]", "reaction_energy": 146, "error": 2}, {"product": "SCBr.[C-]#[O+].[Cl-]", "reaction_energy": 66, "error": 2, "type": "loss of chloride"}, {"product": "C=C=O.SBr.[Cl-]", "reaction_energy": 127, "error": 2, "type": "loss of chloride"}]}
{"reactant": "CC(=O)CC(=O)Cl.[Br-]", "reactions_kj_mol": [{"product": "CC(=O)CC(=O)Br.[Cl-]", "reaction_energy": 24, "error": 3, "type": "substitution at carbon"}, {"product": "C=C=O.CC(=O)Br.[Cl-]", "reaction_energy": 126, "error": 3, "type": "loss of chloride"}]}
{"reactant": "CC#CCC(=O)Cl.[Br-]", "reactions_kj_mol": [{"product": "CC#CCC(=O)Br.[Cl-]", "reaction_energy": 27, "error": 3, "type": "substitution at carbon"}, {"product": "CC#CCBr.[C-]#[O+].[Cl-]", "reaction_energy": 71, "error": 3, "type": "loss of chloride"}, {"product": "CC#CC[C-]=O.ClBr", "reaction_energy": 235, "error": 9, "type": "halogen transfer"}, {"product": "CBr.[C-]#CCC(=O)Cl", "reaction_energy": 248, "error": 3, "type": "substitution at carbon"}]}
{"reactant": "O=CCC(=O)Cl.[Br-]", "reactions_kj_mol": [{"product": "O=CCC(=O)Br.[Cl-]", "reaction_energy": 31, "error": 3, "type": "substitution at carbon"}, {"product": "O=C/C=C(\\O)Cl.[Br-]", "reaction_energy": 10, "error": 2, "type": "hydrogen shift, carried by another molecule"}, {"product": "C=C([O-])Cl.O=CBr", "reaction_energy": 132, "error": 3, "type": "substitution at carbon"}, {"product": "O=CCBr.[C-]#[O+].[Cl-]", "reaction_energy": 69, "error": 2, "type": "loss of chloride"}]}
{"reactant": "O=C(Cl)Cc1ccco1.[Br-]", "reactions_kj_mol": [{"product": "O=C(Cl)C/C(Br)=C\\C=C/[O-]", "reaction_energy": 145, "error": 3}, {"product": "ClBr.O=[C-]Cc1ccco1", "reaction_energy": 238, "error": 9, "type": "halogen transfer"}, {"product": "Brc1ccco1.C=C=O.[Cl-]", "reaction_energy": 175, "error": 3, "type": "loss of chloride"}, {"product": "O=CC=C=CCC(=O)Cl.[Br-]", "reaction_energy": 131, "error": 3}, {"product": "O=C(Cl)C/C([O-])=C/C=C\\Br", "reaction_energy": 126, "error": 3}]}